Calculated reaction energies (gas phase, electronic energies; products apart, ions in contact; machine-learned potential, ±0.7 kcal/mol)

Start: C[C@](Br)(CN)[C@](C)(Br)CO
→ C[C@]1([C@](C)(Br)CO)C[NH2+]1.[Br-]: ΔE = 31.2 kcal/mol
→ Br.C/C(=C\N)C(C)(Br)CO: ΔE = 13.0 kcal/mol
→ Br.C=C(CN)C(C)(Br)CO: ΔE = 14.4 kcal/mol
→ Br.C/C(=C\O)C(C)(Br)CN: ΔE = 14.2 kcal/mol
→ C=O.C[C@H](Br)[C@@](C)(Br)CN: ΔE = 17.6 kcal/mol
→ C=N.C[C@@H](Br)[C@](C)(Br)CO: ΔE = 19.5 kcal/mol
→ CC[C@](O)(Br)[C@@](C)(Br)CN: ΔE = -4.2 kcal/mol